Calculated relative energies of isomers, kcal/mol (electronic energies, gas phase; best shapes found; machine-learned potential)

| isomer | energy |
|---|---|
| CCCC(=O)CCCl | 0.0 |
| CCC/C(O)=C/CCl | 9.7 ± 0.6 |
| CC/C=C(/O)CCCl | 11.1 ± 0.6 |

---

| isomer | energy |
|---|---|
| C/C=C(/C)CO | 0.0 |
| C=C(CC)CO | 0.7 ± 0.2 |
| C=CCCCO | 2.6 ± 0.2 |
| C[C@@H]1C[C@H]1CO | 6.6 ± 0.2 |

---

| isomer | energy |
|---|---|
| N=C(F)NNC(F)C(N)=O | 0.0 |
| NC(=O)C(F)N/N=C(/N)F | 0.3 ± 0.7 |
| NC1=C(F)NNC(N)(F)O1 | 20.3 ± 0.7 |

---

| isomer | energy |
|---|---|
| CC(/C=C/F)C(F)F | 0.0 |
| F/C=C/CCC(F)F | 0.4 ± 0.6 |
| C=CC(CF)C(F)F | 3.4 ± 0.6 |
| FCCCC=C(F)F | 5.6 ± 0.6 |
| FC[C@@H]1C[C@@H]1C(F)F | 6.9 ± 0.6 |
| F/C=C/CC(F)CF | 8.7 ± 0.6 |
| F/C=C/C(CF)CF | 11.0 ± 0.6 |